Computed reactions, easiest found (gas phase, electronic energies; products apart; closed-shell steps only; machine-learned potential)

C=C(O)C(NCO)OCC

| product | barrier (kJ/mol) | reaction energy (kJ/mol) |
|---|---|---|
| C=C(O)C(N)OCC.C=O | 180 ± 3 | 69 ± 3 |
| C/C(O)=C\NCO.CC=O | 218 ± 3 | 32 ± 3 |
| CCO[C@@H]1NCO[C@@]1(C)O | 234 ± 3 | -72 ± 3 |
| C=NC(OCC)C(=C)O.O | 234 ± 3 | 62 ± 3 |
| CCO[C@@H]1N(CO)[C@@]1(C)O | 278 ± 3 | 43 ± 3 |
| C=C=C(NCO)OCC.O | 353 ± 3 | 125 ± 3 |

O[C@@H]1CCO[C@@H]1P

| product | barrier (kJ/mol) | reaction energy (kJ/mol) |
|---|---|---|
| OCCC(O)C=P | 186 ± 2 | 32 ± 2 |
| C1=COCC1.OP | 268 ± 2 | 34 ± 2 |
| O.PC1C=CCO1 | 291 ± 2 | 54 ± 2 |
| C=C[C@@H](O)[C@H](O)P | 352 ± 2 | 39 ± 2 |
| CCOC(P)C=O | 362 ± 2 | 32 ± 2 |
| O=CCCOCP | 362 ± 2 | 40 ± 2 |
| OC1(P)CCCO1 | 378 ± 2 | -35 ± 2 |

Cl[C@@]12CN[C@@H](C1)NO2

| product | barrier (kJ/mol) | reaction energy (kJ/mol) |
|---|---|---|
| [O-][NH+]1C2CC1(Cl)CN2 | 193 ± 9 | 118 ± 2 |
| NOC1(Cl)CC=NC1 | 226 ± 3 | -7 ± 2 |
| NOC1(Cl)C=CNC1 | 277 ± 2 | 15 ± 2 |

CC12CCP1N2P

| product | barrier (kJ/mol) | reaction energy (kJ/mol) |
|---|---|---|
| CC1=[N+](P)[P-]CC1 | 123 ± 9 | 10 ± 2 |
| CCC1(C)P=[N+]1[PH-] | 218 ± 2 | 33 ± 2 |
| CC1(NP)CC=P1 | 256 ± 2 | 36 ± 2 |

B[C@@H]1[C@@H](C)[Si@@]1(C)CC

| product | barrier (kJ/mol) | reaction energy (kJ/mol) |
|---|---|---|
| BCC(C)[Si](=C)CC | 312 ± 2 | 122 ± 2 |

C=C(O)C#CC(N)=O

| product | barrier (kJ/mol) | reaction energy (kJ/mol) |
|---|---|---|
| C=C(O)C#CC(=N)O | 199 ± 2 | 46 ± 2 |
| C=C1O/C1=C/C(N)=O | 313 ± 2 | 57 ± 2 |
| C=C=C=C(O)C(N)=O | 315 ± 2 | 23 ± 2 |

CC(=N)/C(N)=C(/C)CO

| product | barrier (kJ/mol) | reaction energy (kJ/mol) |
|---|---|---|
| C/C=C(\N)C(C)=N.C=O | 260 ± 3 | 61 ± 3 |
| CC(=N)[C@@]1(N)[C@H](C)[C@@H]1O | 309 ± 3 | 26 ± 3 |
| CC(=N)[C@@H](N)[C@@]1(C)CO1 | 324 ± 3 | 51 ± 3 |
| C/N=C/C(N)=C(/C)CO | 402 ± 9 | 17 ± 3 |

N[C@@H]1C[C@@H](O)O[C@@]2(P)[C@@H]1P2Br

| product | barrier (kJ/mol) | reaction energy (kJ/mol) |
|---|---|---|
| N[C@H](CC=O)[C@H]1P(Br)[C@]1(O)P | 198 ± 3 | 33 ± 3 |
| N[C@@H]1C[C@@H](O)OC(=P)[C@@H]1PBr | 223 ± 9 | 6 ± 3 |
| N[C@@H]1C[C@@H](O)OC(=P)P(Br)C1 | 310 ± 3 | 3 ± 3 |